Isomers by computed energy, eV (gas phase, no zero-point energy; best shapes found; from a machine-learned potential)

isomer,energy
CC1CCOCSC1,0.00
C=C(C)CCOCS,0.65 ± 0.02
C[C@@H]1C[C@@H]1COCS,1.00 ± 0.02

---

isomer,energy
CC1=NNSC1Cl,0.00
C[C-]1[NH+]=NSC1Cl,0.56 ± 0.02
C/C(N=N)=C(/S)Cl,0.57 ± 0.02
C=C1NNSC1Cl,0.61 ± 0.02
CC(N=N)C(=S)Cl,0.65 ± 0.02
C[C@@]1(N=N)S[C@@H]1Cl,0.74 ± 0.02
CC(Cl)(C=S)N=N,0.80 ± 0.02
CC(=C\Cl)/N=[NH+]/[S-],1.14 ± 0.02
CC1=C(Cl)S[NH2+][N-]1,1.94 ± 0.02

---

isomer,energy
C=C(F)C(=O)SCC,0.00
CCCC1(F)SC1=O,0.39 ± 0.02
C=C(F)C(=S)OCC,0.52 ± 0.02

---

isomer,energy
C=C(N=N)N(C)O,0.00
C=C(N=[NH2+])N(C)[O-],0.96 ± 0.09
C=C([N-]N)[N+](=C)O,2.02 ± 0.09

---

isomer,energy
C=C=CC(=O)S,0.00
C=C(O)C=C=S,0.14 ± 0.02
C=C1C=C(S)O1,0.93 ± 0.02

---

isomer,energy
CC(=O)C(=S)c1ccco1,0.00
CC(=O)C1=C=CCC(=O)S1,1.21 ± 0.03
CC(=O)C(=S)C#CCC=O,1.60 ± 0.03
CC(=O)C(S)=C=C=CC=O,1.67 ± 0.03
C=C=C=C(SC=O)C(C)=O,1.69 ± 0.03
C=C(O)C(=S)C#CCC=O,1.71 ± 0.03
CC(=O)C(=S)C1=C=CCO1,3.13 ± 0.09